Calculated reactions, lowest barriers found (gas phase, electronic energies; products apart; closed-shell steps only; from a machine-learned potential)

product, barrier, reaction energy (kcal/mol)

NCC1(Cl)CCC=C1Br
Cl.NCC1=C(Br)C=CC1	37.1 ± 0.7	+16.6 ± 0.6  (loss of hydrogen chloride)
Cl.NCC1=CCC=C1Br	41.1 ± 0.7	+16.4 ± 0.6  (loss of hydrogen chloride)
Cl.N/C=C1\CCC=C1Br	42.5 ± 0.7	+11.5 ± 0.6  (loss of hydrogen chloride)
C=N.ClC1=C(Br)CCC1	57.1 ± 0.6	+26.4 ± 0.7
NC[C@@]12CC[C@@H]1[C@@]2(Cl)Br	58.3 ± 0.9	+36.0 ± 0.6
C=N.ClC1CCC=C1Br	105.7 ± 0.7	+26.3 ± 0.6


C[C@@H]1OC[C@@H](S)[C@@]1(N)CN
C=C[C@](N)(CN)[C@H](S)CO	67.1 ± 0.7	+11.8 ± 0.7
C[C@@H]1OC=C[C@@]1(N)CN.S	73.6 ± 2.1	+16.5 ± 0.7  (loss of hydrogen sulfide)
C=C(S)[C@@](N)(CN)[C@H](C)O	82.0 ± 0.7	+8.6 ± 0.7


CC/C=[O+]\C(C)(C)C
CC/C=[O+]\CC(C)C	31.5 ± 0.3	+5.9 ± 0.3


CN(C)OC(=O)N=S
C[N+]1(C)OC([O-])=NS1	2.7 ± 2.1	-6.7 ± 2.1  (ring closure (ring of 5))
CN(C)OSN=C=O	24.3 ± 2.1	-14.0 ± 2.1  ([1,3] shift of a group)
C=NC.O=C(O)N=S	35.5 ± 2.1	-20.5 ± 2.1
CN(C)OC12N=S1O2	36.9 ± 2.1	+10.6 ± 2.1
CNCOC(=O)N=S	53.0 ± 2.1	-38.2 ± 2.1


C=C[C@@](O)(CN)[C@@H](C)O
C/C=C(\O)CN.CC=O	52.2 ± 0.6	+12.4 ± 0.6  (loss of acetaldehyde)
C/C=C(\O)CN.C=CO	65.4 ± 0.6	+21.7 ± 0.7
C[C@H]1O[C@H](C)C1(O)CN	75.7 ± 0.7	+6.3 ± 0.7
C[C@H]1OCC[C@@]1(O)CN	84.5 ± 0.7	-6.2 ± 0.7
C=C=C(CN)C(C)O.O	85.4 ± 0.7	+28.4 ± 0.6  (loss of water)
C=C.CC(O)C(=O)CN	86.8 ± 0.7	+16.2 ± 0.6  (loss of ethylene)
C.C=CC(O)(C=O)CN	99.5 ± 2.1	+15.1 ± 0.6  (loss of methane)


CNSC(C)(C)C(C)CO
C=C(C)C(C)CO.CNS	56.6 ± 0.8	+23.1 ± 0.7
C=C(C)C(C)(C)SNC.O	70.0 ± 0.7	+8.2 ± 0.7  (loss of water)
CC(CO)C(C)(C)[NH+](C)[S-]	73.0 ± 0.8	+10.3 ± 0.7  ([1,2] shift of a group)
C.C/C=C(/C)SNC.C=O	88.7 ± 0.7	+37.3 ± 0.7
C=O.CCC(C)(C)SNC	90.9 ± 0.7	+17.3 ± 0.7  (loss of formaldehyde)


N#CSc1cc(N)[nH]n1
N#CSc1cc(N)n[nH]1	47.4 ± 0.6	-0.5 ± 0.6  ([1,5] hydrogen shift)
N#CSc1cc([NH3+])n[n-]1	54.6 ± 0.6	+36.0 ± 0.6  ([1,3] hydrogen shift)
N#CSC1=CC(=N)[NH2+][N-]1	74.7 ± 0.6	+40.0 ± 0.6  ([1,3] hydrogen shift)
N#CSC1=NNC(=N)C1	81.6 ± 0.6	+14.6 ± 0.6  ([1,3] hydrogen shift)
N#CSc1cc(=N)[nH][nH]1	108.7 ± 0.6	+22.4 ± 0.6  ([1,5] hydrogen shift)


N/N=C/C1=CCC(N)O1
N/N=C/C(=O)[C@@H]1C[C@H]1N	44.9 ± 0.6	+8.8 ± 0.6  ([1,3] shift of a group)
N=CC/C=C(O)/C=N/N	53.2 ± 0.6	+6.4 ± 0.6
NC/C=C\C(=O)/C=N/N	53.6 ± 0.7	+6.2 ± 0.6
N.N#CC1=CCC(N)O1	63.6 ± 0.6	-15.4 ± 0.6  (loss of ammonia)
NN/C=C1\C=CC(N)O1	87.2 ± 0.6	+11.8 ± 0.6  ([1,5] hydrogen shift)
C/C=C(/C=N/N)OC=N	101.5 ± 0.6	+10.7 ± 0.6


C=C(CC)N(C)O
CC/C(CO)=N/C	51.5 ± 0.5	-31.5 ± 0.5  ([1,3] shift of a group)
C=NC(=C)CC.O	55.8 ± 0.5	-22.6 ± 0.5  (loss of water)
CCC1(C)ON1C	64.4 ± 0.5	+1.9 ± 0.5


CC1=CCCOC1O
C/C(C=O)=C/CCO	46.6 ± 0.3	+8.1 ± 0.3
C=C/C(C)=C\O.C=O	60.8 ± 0.3	+35.3 ± 0.3  (retro-[4+2] cycloaddition)
CC1=COCCC1O	68.4 ± 0.3	+3.5 ± 0.3  ([1,3] shift of a group)
C[C@@]12CCCO[C@@H]1O2	72.6 ± 0.3	+11.6 ± 0.3
C=C/C=C(/C)C(O)O	74.5 ± 0.4	+11.2 ± 0.3
C/C=C/CCOC=O	81.3 ± 0.3	-0.9 ± 0.3


SC(Cl)OCC1=CC1
Cl.S=COCC1=CC1	27.8 ± 0.6	+2.4 ± 0.6  (loss of hydrogen chloride)
C=C1CC1.O=C(S)Cl	39.9 ± 0.6	-22.3 ± 0.6
OCC1=CC1.S=CCl	41.3 ± 0.6	+14.4 ± 0.6
C=C=CCOC(S)Cl	63.8 ± 0.6	-20.8 ± 0.6


B[C@@H]1C(=C)[C@@H]1C#N
BC(=C)/C=C/C#N	49.4 ± 2.1	-20.7 ± 0.5
C[C@]12B[C@H]1[C@H]2C#N	50.7 ± 0.5	-11.8 ± 0.5
B=CC(=C)C=C=N	55.6 ± 0.5	+17.8 ± 0.5
C=C1[C@H]2BN=C[C@@H]12	70.7 ± 0.5	-16.8 ± 0.5